Easiest reactions found, calculated (gas phase, no zero-point energy; reactants and products apart; closed-shell steps only; ±0.6 kcal/mol)

CO.COC(=O)C=N

| product | reaction energy (kcal/mol) | barrier (kcal/mol) |
|---|---|---|
| COC(O)(C=N)OC | -1.4 | 39.5 |
| CNC(O)C(=O)OC | -21.0 | 74.6 |


C[C@H](N)[C@@](C)(N)ON

| product | reaction energy (kcal/mol) | barrier (kcal/mol) |
|---|---|---|
| CC(=N)C(C)N.NO | 16.3 | 55.2 |
| CC(=N)ON.CCN | 13.1 | 97.3 |


BC[C@H]1CC=CS[C@H]1C

| product | reaction energy (kcal/mol) | barrier (kcal/mol) |
|---|---|---|
| BCC(C=C)CCC=S | 23.9 | 61.9 |